Calculated barriers (gas phase, electronic energies; relative to the pair in contact; from a machine-learned potential, ±3 kJ/mol)

reaction, barrier (kJ/mol)
C=[N+]([O-])[O-].FC(F)CS>>C=[N+]([O-])O.FC(F)C[S-],12
C=[N+]([O-])[O-].FC(F)CS>>C[N+](=O)[O-].F[C-](F)CS,141
C=[N+]([O-])[O-].FC(F)CS>>O=[N+]([O-])CCC(F)F.[SH-],151
C=[N+]([O-])[O-].FC(F)CS>>F.O=[N+]([O-])CC(F)C[S-],166
C=[N+]([O-])[O-].FC(F)CS>>C=[N+]([O-])OC(F)CS.[F-],175
C=[N+]([O-])[O-].FC(F)CS>>C=[N+]([O-])OCC(F)F.[SH-],175
C=[N+]([O-])[O-].FC(F)CS>>C=C(F)F.C=[N+]([O-])O.[SH-],204
C=[N+]([O-])[O-].FC(F)CS>>C=N[O-].O=[SH]CC(F)F,273
CC(=O)[O-].CS/C=C\O>>CC(=O)O.CS/C=C\[O-],1
CC(=O)[O-].CS/C=C\O>>COC(C)=O.O/C=C\[S-],163
CC(=O)[O-].CS/C=C\O>>CS[C@@H]1[C@H](O)O[C@]1(C)[O-],199
CC(=O)[O-].CS/C=C\O>>CC(=O)O/C=C/O.C[S-],254
CC(=O)[O-].O/C=C/S>>CC(=O)O.O/C=C/[S-],56